Calculated reaction energies (electronic energies, gas phase; products apart; closed-shell steps only; from a machine-learned potential, ±0.6 kcal/mol)

Reactions of C=CCCNC(=O)CCC#N

| product | reaction energy (kcal/mol) | kind |
|---|---|---|
| N#CCCC1=NCCCCO1 | +8.3 |  |
| C=CCC[NH2+]/C([O-])=C/CC#N | +41.0 | [1,3] hydrogen shift |
| C=CC=C.N#CCCC(N)=O | +16.8 | loss of butadiene |
| N#CCCC(=O)N1CCCC1 | -12.4 |  |
| C=CCCN=C=O.CCC#N | +17.8 |  |
| N#CCCC1CCNC(=O)C1 | -18.9 |  |

* * *

Reactions of CC1=C=CN=C(Br)C1

| product | reaction energy (kcal/mol) | kind |
|---|---|---|
| C=C(Br)/N=C\C#CC | -6.7 | ring opening |
| C#CC(=C)C.N#CBr | +5.4 | retro-[4+2] cycloaddition |
| Cc1ccnc(Br)c1 | -73.9 |  |
| CC1=C2C=NC2(Br)C1 | +23.9 | ring closure (ring of 4) |
| CC1(Br)CC#CC=N1 | +12.5 | [1,5] shift of a group |

* * *

Reactions of C#COC(S)C(C)C

| product | reaction energy (kcal/mol) | kind |
|---|---|---|
| C=C=O.CC(C)C=S | -17.7 | loss of ketene |
| C=C=O.CC(C)=CS | -19.1 | loss of ketene |
| C#CO.CC(C)C=S | +15.9 |  |